Loss of carbon monoxide: 6 computed examples (gas phase, no zero-point energy; products apart; closed-shell steps only; from a machine-learned potential, ±2 kJ/mol)

reaction energy in kJ/mol
NOC(=O)C12C=C1O2 → C#CC(=O)ON.[C-]#[O+]: -261
C[Si]1(C)SCCC1=O → C[Si]1(C)CCS1.[C-]#[O+]: +40
CC1=CNC1C(=O)Br → CC1=CNC1Br.[C-]#[O+]: +44
C/N=C(\CN)C1(OC=O)CC1 → C/N=C(\CN)C1(O)CC1.[C-]#[O+]: +33
CC1=CN=CC(=C=O)C1 → Cc1cccnc1.[C-]#[O+]: -113
CCC1(C(=O)C(C)(C)C)CC1 → CCC1(C(C)(C)C)CC1.[C-]#[O+]: +33